Loss of ammonia, calculated (gas phase, electronic energies; products apart; closed-shell steps only; ±0.03 eV)

barrier, reaction energy in eV
NCC[C@](N)(Br)[C@H](F)CO | C=C[C@](N)(Br)[C@H](F)CO.N | 2.79 | +0.70
NC(=O)CSCc1ccncc1 | N.O=C=CSCc1ccncc1 | 3.23 | +1.67
CCC1=NC(N)NNC1 | CCC1=NC=NNC1.N | 2.64 | +0.17
N=CC(F)CN(N)N | N.N=CC(F)CN=N | 2.41 | -0.32
NCCSCC1CO1 | C=CSCC1CO1.N | 2.90 | +0.64
C=C(C)C(Br)([SiH2]C)C(C)(C)N | C=C(C)C(Br)([SiH2]C)C(=C)C.N | 3.00 | +0.61